Calculated reactions, lowest barriers found (gas phase, no zero-point energy; products apart; closed-shell steps only; from a machine-learned potential)

Start: CCC(C)(C)C(N)F
1. CCC(C)(C)C=N.F; ΔE = 66 ± 2 kJ/mol, Ea = 170 ± 2 kJ/mol
2. CCC(C)C.N=CF; ΔE = 89 ± 2 kJ/mol, Ea = 439 ± 2 kJ/mol
3. CC.CC(C)C(=N)F; ΔE = 59 ± 2 kJ/mol, Ea = 440 ± 2 kJ/mol

---

Start: C=NN(C(=C)C)C(C)N
1. C=NN=C(C)C.CC=N; ΔE = 21 ± 3 kJ/mol, Ea = 162 ± 3 kJ/mol
2. C=C(C)/N=N/C.CC=N; ΔE = 51 ± 3 kJ/mol, Ea = 180 ± 3 kJ/mol
3. C=CN.C=NN=C(C)C; ΔE = 34 ± 3 kJ/mol, Ea = 187 ± 3 kJ/mol
4. C=C(C)/N=N/C.C=CN; ΔE = 63 ± 3 kJ/mol, Ea = 189 ± 3 kJ/mol

---

Start: N=C(Br)C1=CCCC1
1. Br.N#CC1=CCCC1; ΔE = 28 ± 3 kJ/mol, Ea = 147 ± 2 kJ/mol
2. BrC1=NC12CCCC2; ΔE = 128 ± 2 kJ/mol, Ea = 336 ± 9 kJ/mol
3. C=C/C(=C\C)C(=N)Br; ΔE = 81 ± 2 kJ/mol, Ea = 375 ± 2 kJ/mol

---

Start: CNCC1=CCNC1
1. CNC[C@@H]1[C@H]2CN[C@@H]12; ΔE = 140 ± 2 kJ/mol, Ea = 295 ± 2 kJ/mol
2. CN1CC12CCNC2; ΔE = 43 ± 2 kJ/mol, Ea = 314 ± 2 kJ/mol
3. C=NC/C=C/CNC; ΔE = 59 ± 2 kJ/mol, Ea = 388 ± 3 kJ/mol

---

Start: C=C(C[SiH3])C(=N)SC
1. C=C1C[SiH2]NC1SC; ΔE = -108 ± 2 kJ/mol, Ea = 206 ± 2 kJ/mol
2. CSC(=N)C1(C)C[SiH2]1; ΔE = 30 ± 2 kJ/mol, Ea = 214 ± 2 kJ/mol
3. C=S.CC(=C=N)C[SiH3]; ΔE = 170 ± 2 kJ/mol, Ea = 230 ± 2 kJ/mol
4. C=C(C#N)C[SiH3].CS; ΔE = 44 ± 2 kJ/mol, Ea = 247 ± 2 kJ/mol

---

Start: CC[C@@]1(C#CC=S)O[C@@H]1C
1. C=COC(=C=CC=S)CC; ΔE = -5 ± 3 kJ/mol, Ea = 206 ± 3 kJ/mol
2. C=CC(O)(C#CC=S)CC; ΔE = -23 ± 3 kJ/mol, Ea = 268 ± 3 kJ/mol
3. C[C@H]1O[C@@]12C(=C=CS)[C@@H]2C; ΔE = 113 ± 3 kJ/mol, Ea = 282 ± 9 kJ/mol
4. CCC1=C=C=CSC(C)O1; ΔE = 25 ± 3 kJ/mol, Ea = 314 ± 3 kJ/mol